Calculated reaction energies (electronic energies, gas phase; products apart, ions in contact; closed-shell steps only; ±3 kJ/mol)

reactant: NN1CC(=[NH:1])[S:4][CH:2]([SH:3])C1
product: NN(CC([NH2:1])=[S:4])C[CH:2]=[S:3]
bonds: broken C2-S4, S3-H5; formed N1-H5
reaction energy: 20 kJ/mol

reactant: N=C1CN(N)C[CH:1]([SH:2])[S:3]1
product: N=C(CN(N)C[CH:1]=[S:2])[SH:3]
bonds: broken C1-S3, S2-H4; formed S3-H4
reaction energy: 72 kJ/mol

reactant: NN1CC(=[NH:1])[S:4][CH:3](S)[CH2:2]1
product: NN(CC([NH2:1])=[S:4])/[CH:2]=[CH:3]/S
bonds: broken C2-H5, C3-S4; formed N1-H5
reaction energy: 11 kJ/mol

reactant: NN1CC(S)[S:3][C:2](=[NH:1])C1
product: NN(CC(S)[SH:3])C[C:2]#[N:1]
bonds: broken N1-H4, C2-S3; formed S3-H4
reaction energy: 34 kJ/mol

reactant: NN1CC(S)SC(=[NH:1])[CH2:2]1
product: NN1CC(S)SC([NH2:1])=[CH:2]1
bonds: broken C2-H3; formed N1-H3
reaction energy: 16 kJ/mol

reactant: N=C1CN([NH2:1])[CH2:2]C(S)S1
product: N=C1CN([NH3+:1])[CH-:2]C(S)S1
bonds: broken C2-H3; formed N1-H3
reaction energy: 312 kJ/mol


reactant: C#C[C:1](=C=S)[O:2]NC
product: C#C[C:1]#C[S-].C[NH+]=[O:2]
bonds: broken C1-O2
reaction energy: 80 kJ/mol

reactant: C#CC(=[C:1]=S)[O:2][NH:3][CH3:4]
product: C#CC([CH:1]=S)=[O:2].[NH:3]=[CH2:4]
bonds: broken O2-N3, C4-H5; formed C1-H5
reaction energy: -130 kJ/mol


reactant: C#CC(=[CH2:1])[N:2](C)[CH2:3][CH3:4]
product: C#C/C([CH3:1])=[N:2]/C.[CH2:3]=[CH2:4]
bonds: broken N2-C3, C4-H5; formed C1-H5
reaction energy: 85 kJ/mol

reactant: C#CC(N(C)[CH2:2]C)=[CH2:1]
product: C#C[C-](/[N+](C)=[CH:2]/C)[CH3:1]
bonds: broken C2-H3; formed C1-H3
reaction energy: 92 kJ/mol

reactant: C#CC(N(C)[CH2:2]C)=[CH2:1]
product: C#C[C-](/[N+](C)=[CH:2]\C)[CH3:1]
bonds: broken C2-H3; formed C1-H3
reaction energy: 101 kJ/mol

reactant: C#CC(=C)[N:1](C)[CH2:2][CH3:3]
product: C#CC(=C)[NH:1]C.[CH2:2]=[CH2:3]
bonds: broken N1-C2, C3-H4; formed N1-H4
reaction energy: 97 kJ/mol